Computed barriers for different R in [R]CC#N with furan (addition) (electronic energies, gas phase; relative to separate molecules; closed-shell steps only; lowest routes found; from a machine-learned potential, ±3 kJ/mol)

R = propargyl: C#CCCC#N.c1ccoc1 → C#CC[C@@H](C#N)[C@@H]1C=CCO1

barrier, kJ/mol
CCC#N.c1ccoc1 → C[C@@H](C#N)[C@@H]1C=CCO1: 265
N#CCCl.c1ccoc1 → N#C[C@@H](Cl)[C@H]1C=CCO1: 230
N#CCCN.c1ccoc1 → N#C[C@@H](CN)[C@H]1C=CCO1: 255
N#CCBr.c1ccoc1 → N#C[C@@H](Br)[C@H]1C=CCO1: 235
C#CCCC#N.c1ccoc1 → C#CC[C@@H](C#N)[C@@H]1C=CCO1: 265